Loss of methylamine: 5 computed examples (electronic energies, gas phase; products apart; closed-shell steps only; ±0.03 eV)

reaction energy, barrier in eV
CN[C@@](O)(S)[C@H](O)[SiH2]C>>CN.C[SiH2]C(O)C(=O)S  0.11  1.46
CN[C@@](C)(CS)[C@H](C)[SiH3]>>C/C(=C\S)C(C)[SiH3].CN  0.67  2.75
C=NC(C)(NC)C(=C)SC>>C=NC(=C)C(=C)SC.CN  0.75  2.91
CN[C@]1(C)C[C@H](C)C1>>C=C1CC(C)C1.CN  1.01  3.06
CN[C@@](C)(CS)[C@H](C)[SiH3]>>C=C(CS)C(C)[SiH3].CN  0.73  3.13